Substituent effects on [R]C1CO1 with hydrogen chloride, calculated (gas phase, electronic energies; relative to separate molecules; lowest routes found)

R = aminomethyl: Cl.NCC1CO1 → NCC(O)CCl

| R | barrier (kJ/mol) | reaction energy (kJ/mol) |
|---|---|---|
| cyclobutyl | 138 ± 2 | -132 ± 2 |
| mercapto | 139 ± 2 | -138 ± 1 |
| allyl | 140 ± 2 | -130 ± 2 |
| aminomethyl | 143 ± 2 | -138 ± 2 |
| dimethylamino | 152 ± 2 | -131 ± 2 |
| 4-(trifluoromethyl)phenyl | 154 ± 4 | -129 ± 4 |
| fluoromethyl | 154 ± 2 | -136 ± 2 |
| carbamoyl | 157 ± 2 | -135 ± 2 |
| bromo | 160 ± 2 | -144 ± 1 |
| fluoro | 164 ± 2 | -149 ± 1 |
| methylsulfonyl | 168 ± 2 | -135 ± 2 |